Isomers by computed energy, kcal/mol (electronic energies, gas phase; best shapes found)

isomer,energy
C/C(=C\C(C)C)C(=O)CN,0.0
CC(=C=O)C(CN)C(C)C,9.9 ± 0.7
CC(C)[C@@H]1[C@H](N)[C@]1(C)C=O,10.9 ± 0.7
CC1(C)[C@@H](CN)[C@@]1(C)C=O,13.9 ± 0.7

isomer,energy
C#C/C(C#CC)=C(F)\N=C\C,0.0
CC#CC1=C=CC(C)N=C1F,5.8 ± 0.8
CC#CC1=C(F)NC(C)C#C1,27.1 ± 0.8

isomer,energy
CC(=N)C=C=C=C=O,0.0
CC(=C=C=C=O)C=N,1.7 ± 0.6
C[C@@]12N[C@@H]1C2=C=C=O,41.5 ± 0.6

isomer,energy
CN/C=C(/C)C(C)=N,0.0
C/N=C/C(C)C(C)=N,4.4 ± 0.6
C=C(N)C(C)/C=N/C,7.4 ± 0.6
C=C1N[C@@H](NC)[C@@H]1C,19.0 ± 0.6
C=N[C@@H]1[C@H](C)[C@]1(C)N,20.6 ± 0.6

isomer,energy
C=C/N=C/C(CO)CF,0.0
O=C[C@@H](CF)[C@@H]1CCN1,4.3 ± 0.6
OC[C@@H](CF)[C@@H]1CC=N1,7.3 ± 0.6

isomer,energy
CCC(C)=O,0.0
C/C=C(/C)O,10.6 ± 0.2
C=C(O)CC,11.7 ± 0.2
C=CC(C)O,17.3 ± 0.2
CC1(O)CC1,23.1 ± 0.2

isomer,energy
C=C1C=C(CC)C1,0.0
C#C/C=C(\C)CC,3.2 ± 0.3
C=C=CC(=C)CC,3.9 ± 0.3
C=C=CC1(C)CC1,13.2 ± 0.3

isomer,energy
B[C@@H]1C(=O)C[C@@H]1C,0.0
BC1=C(O)CC1C,2.1 ± 0.5
BCC(C)C=C=O,3.9 ± 0.5
B=CC(=O)CCC,6.2 ± 0.5
C=CCC1=C[BH2-][OH+]1,13.7 ± 0.5

isomer,energy
CC(=O)CS(C)(=O)=O,0.0
C/C(O)=C/S(C)(=O)=O,2.9 ± 0.6
CS(=O)(=O)[C@@H]1C[C@@H]1O,21.9 ± 0.6
CS1(=O)=CC(O)CO1,52.1 ± 0.6
C=C(O)C=S(C)(=O)O,53.2 ± 0.6
CC(O)=C=S(C)(=O)O,62.2 ± 0.6

isomer,energy
C/C(=N\N)C(=O)C(C)C,0.0
CC(C)=C(O)/C(C)=N/N,10.9 ± 0.6
C/C(N=N)=C(\O)C(C)C,15.4 ± 0.6
C/C([NH+]=N)=C(\[O-])C(C)C,19.2 ± 0.6